Calculated start, saddle point and product (gas phase, no zero-point energy; from a machine-learned potential, ±0.02 eV)

NCC1(O)CC=NO1 → NCC(=O)C/C=N\O

16
reactant, positions in Å
N -1.270 0.837 1.348
C 0.016 0.166 1.439
C 0.423 -0.375 0.083
O 1.669 -1.017 0.148
C 0.477 0.624 -1.058
C -0.208 -0.170 -2.120
N -0.792 -1.224 -1.703
O -0.585 -1.316 -0.308
H -1.509 1.269 2.229
H -1.989 0.160 1.132
H 0.042 -0.671 2.146
H 0.776 0.883 1.750
H 1.551 -1.826 0.654
H 1.506 0.879 -1.300
H -0.089 1.525 -0.822
H -0.272 0.072 -3.170

16
transition state, 1.90 eV above the reactant
N 1.658 -1.051 -0.247
C 0.309 -1.230 -0.759
C -0.595 -0.104 -0.326
O -1.886 -0.290 -0.399
C -0.060 1.309 -0.400
C -0.263 1.876 0.966
N -0.567 1.094 1.929
O -0.634 -0.230 1.423
H 2.292 -1.710 -0.675
H 1.669 -1.227 0.750
H -0.184 -2.161 -0.471
H 0.332 -1.196 -1.851
H -1.679 -0.356 0.905
H -0.640 1.867 -1.136
H 0.996 1.322 -0.666
H -0.180 2.927 1.202

16
product, 0.43 eV relative to the reactant
N 1.495 -1.174 -0.501
C 0.161 -1.197 -1.080
C -0.641 0.069 -0.833
O -1.820 0.092 -1.097
C 0.062 1.315 -0.306
C -0.589 1.821 0.945
N -0.751 1.147 2.014
O -0.241 -0.158 1.855
H 2.032 -1.964 -0.830
H 1.435 -1.243 0.507
H -0.479 -2.019 -0.749
H 0.255 -1.285 -2.164
H -0.490 -0.574 2.684
H -0.012 2.075 -1.081
H 1.113 1.099 -0.126
H -0.964 2.833 1.006

Bond lengths, start to saddle to product (Å; atoms in order): C3-O8 1.43, 1.75, 2.73; O4-H13 0.96, 1.32, 4.06; O8-H13 2.40, 1.17, 0.96